Dissociation, calculated (electronic energies, gas phase; from a machine-learned potential)

(barrier; kcal/mol)
COC(N)(Cl)NC=N → CO/C(N)=[NH+]\C=N.[Cl-]: 9.3 ± 0.6
C=CCC(N)/C=C\[O-] → C=C[CH2-].N/C=C\C=O: 31.8 ± 0.6
O=C1SN(Cl)N1OC#CCl → O=C1N=[N+](Cl)S1.[O-]C#CCl: 12.0 ± 0.7
CCSN(N)CO → CC[S-].[NH2+]=NCO: 50.0 ± 2.1
CCSC(OC)N(N)S → CCSC(N=[NH2+])OC.[SH-]: 42.0 ± 2.1
C/[C-]=C(/N)C#N → CC#CN.[C-]#N: 21.1 ± 0.4
C=C(C(N)Br)N(C)CC → C=C(C=[NH2+])N(C)CC.[Br-]: 18.6 ± 0.7
C=C1CC(N)(Cl)C=CO1 → C=C1CC(=[NH2+])C=CO1.[Cl-]: 17.7 ± 0.7
CC1(F)CN/C1=C(/N)Cl → CC1(F)CNC1=C=[NH2+].[Cl-]: 39.0 ± 0.6
CCN(O)N(C)N(C)N → CCN(O)[N-]C.CN=[NH2+]: 37.5 ± 2.1